Easiest reactions found, calculated (electronic energies, gas phase; reactants and products apart; closed-shell steps only)

{"reactant": "CC1(C#N)CCCSN1", "reactions_kj_mol": [{"product": "CC(N)(C#N)CCC=S", "barrier": 295, "reaction_energy": 32, "error": 3}, {"product": "C=CCSNC(C)=C=N", "barrier": 373, "reaction_energy": 208, "error": 3}, {"product": "C[C@@]12CC[C@@H](SN1)C2=N", "barrier": 407, "reaction_energy": 38, "error": 3}, {"product": "N=C1CC12CCCSN2", "barrier": 482, "reaction_energy": 168, "error": 3}, {"product": "C[C@@]12NSCC[C@@H]1C2=N", "barrier": 491, "reaction_energy": 157, "error": 3}]}
{"reactant": "O=C(Br)SNO.O=C=C=C=O", "reactions_kj_mol": [{"product": "O=C=C(C(=O)Br)C(=O)SNO", "barrier": 130, "reaction_energy": -84, "error": 3}, {"product": "O=C=CC(=O)ONSC(=O)Br", "barrier": 164, "reaction_energy": -100, "error": 3, "type": "addition"}, {"product": "O=C=CC(=O)N(O)SC(=O)Br", "barrier": 196, "reaction_energy": -92, "error": 3, "type": "addition"}, {"product": "O=C(Br)C#COC(=O)SNO", "barrier": 222, "reaction_energy": 100, "error": 3}, {"product": "O=C=C(NO)C(=O)SC(=O)Br", "barrier": 225, "reaction_energy": -56, "error": 3}, {"product": "O=C=C(Br)C(=O)C(=O)SNO", "barrier": 271, "reaction_energy": -19, "error": 9}]}
{"reactant": "CN1C(N)N1C.ClC1=COPC1", "reactions_kj_mol": [{"product": "CNC(N)N(C)P1CC(Cl)=CO1", "barrier": 194, "reaction_energy": -263, "error": 9}, {"product": "CN1C(N[C@@H]2OPC[C@H]2Cl)N1C", "barrier": 241, "reaction_energy": -85, "error": 4, "type": "addition"}]}
{"reactant": "C1=C[C@@H]2CCO[C@H]1O2", "reactions_kj_mol": [{"product": "O=CCC1CC=CO1", "barrier": 219, "reaction_energy": -13, "error": 1}, {"product": "C1=C[C@@H]2OCC[C@@H]2O1", "barrier": 240, "reaction_energy": -23, "error": 1, "type": "[1,3] shift of a group"}, {"product": "C1=C[C@H]2O[C@H]2CCO1", "barrier": 287, "reaction_energy": 70, "error": 1, "type": "[1,3] shift of a group"}, {"product": "OC1C=CC=CCO1", "barrier": 317, "reaction_energy": 14, "error": 2}, {"product": "C=C[C@H]1C=C[C@@H](O)O1", "barrier": 361, "reaction_energy": 14, "error": 1}, {"product": "OCCC1C=C=CO1", "barrier": 366, "reaction_energy": 249, "error": 2}]}
{"reactant": "S=C1CCNOC1", "reactions_kj_mol": [{"product": "C=NOCC(=C)S", "barrier": 176, "reaction_energy": 36, "error": 2}, {"product": "SC1=CONCC1", "barrier": 245, "reaction_energy": 0, "error": 2, "type": "[1,3] hydrogen shift"}, {"product": "SC1=CCNOC1", "barrier": 248, "reaction_energy": 0, "error": 2, "type": "[1,3] hydrogen shift"}, {"product": "NC1CC(=S)CO1", "barrier": 326, "reaction_energy": -166, "error": 2}]}
{"reactant": "C#CC(=C=C=C)C(C)CN", "reactions_kj_mol": [{"product": "C#C/C(C=C=C)=C/C.C=N", "barrier": 202, "reaction_energy": 58, "error": 3}]}